Computed reactions and their energies (gas phase, electronic energies; products apart; closed-shell steps only)

# C=C(CC(C)=O)C1CO1

| product | reaction energy (kcal/mol) | kind |
|---|---|---|
| C=C(CC=O)CC(C)=O | -22.3 ± 0.4 |  |
| C=[O+][CH-]C(=C)CC(C)=O | +38.3 ± 0.4 | ring opening |
| C=C(CC(C)=O)C(C)=O | -30.9 ± 0.4 |  |
| CC(=O)C/C(C)=C/C=O | -25.6 ± 0.4 |  |
| C=C(C)C1CO1.C=C=O | +27.2 ± 0.4 | loss of ketene |
| C=C1C[C@@H]([C@H]2CO2)CO1 | +3.6 ± 0.4 |  |
| CC1(O)CC(=C2CO2)C1 | +25.6 ± 0.4 |  |

---

# C=C(c1ccc(N)cc1)C1CO1

| product | reaction energy (kcal/mol) | kind |
|---|---|---|
| C=C(CC=O)c1ccc(N)cc1 | -22.5 ± 0.8 |  |
| C=C(C(C)=O)c1ccc(N)cc1 | -28.9 ± 0.8 |  |
| C/C(=C\C=O)c1ccc(N)cc1 | -26.9 ± 0.8 |  |
| C=C(C1=CCC(=N)C=C1)C1CO1 | +27.3 ± 0.8 | hydrogen shift |

---

# C=C(F)C1CO1

| product | reaction energy (kcal/mol) | kind |
|---|---|---|
| C=C(F)CC=O | -22.2 ± 0.4 |  |
| C=C(F)C(C)=O | -28.5 ± 0.4 |  |
| C/C(F)=C\C=O | -28.0 ± 0.4 |  |
| C#CC1CO1.F | +28.6 ± 0.4 | loss of hydrogen fluoride |
| C=C=C1CO1.F | +36.9 ± 0.4 | loss of hydrogen fluoride |

---

# N#CCC(=O)O

| product | reaction energy (kcal/mol) | kind |
|---|---|---|
| C=C=N.O=C=O | +16.5 ± 0.4 | loss of carbon dioxide |
| N#CC=C(O)O | +14.7 ± 0.4 | [1,3] hydrogen shift |
| N#CC=C=O.O | +34.0 ± 0.4 | loss of water |
| CC#N.O=C=O | -11.4 ± 0.4 | loss of carbon dioxide |
| N=C=CC(=O)O | +18.7 ± 0.4 |  |

---

# CP(C)CC#N

| product | reaction energy (kcal/mol) | kind |
|---|---|---|
| C=C=N.C=PC | +58.5 ± 0.4 |  |
| C=C=NP(C)C | +20.9 ± 0.4 | [1,3] shift of a group |
| CP1C[C]NC1 | +40.7 ± 0.4 |  |
| CP(C)C1C=N1 | +47.5 ± 0.4 |  |
| CP(C)C=C=N | +25.2 ± 0.4 |  |
| C=PC.CC#N | +30.6 ± 0.4 |  |

---

# COCCC#N

| product | reaction energy (kcal/mol) | kind |
|---|---|---|
| C=CC#N.CO | +17.3 ± 0.4 | loss of methanol |
| C=C.COC#N | +34.3 ± 0.4 | loss of ethylene |
| C.N#CCC=O | +2.3 ± 0.4 | loss of methane |
| C=O.CCC#N | +8.1 ± 0.4 | loss of formaldehyde |
| COCC=C=N | +26.8 ± 0.4 |  |
| C=C=NC.C=O | +40.8 ± 0.4 | loss of formaldehyde |
| N=C1CCOC1 | +0.5 ± 0.4 |  |
| [C]1CCOCN1 | +39.0 ± 0.5 |  |
| COC(C)C#N | +0.3 ± 0.4 |  |
| C/N=C1/CCO1 | +10.3 ± 0.4 |  |
| COC1CC1=N | +41.7 ± 0.4 |  |

---

# N#CCF

| product | reaction energy (kcal/mol) | kind |
|---|---|---|
| [C-]#[N+]CF | +18.8 ± 0.3 | [1,2] shift of a group |
| FC1C=N1 | +33.4 ± 0.3 |  |
| FC1=NC1 | +37.9 ± 0.3 |  |
| C=C=NF | +66.0 ± 0.3 | [1,3] shift of a group |

---

# CS(=O)(=O)CC#N

| product | reaction energy (kcal/mol) | kind |
|---|---|---|
| CS(=O)(O)=CC#N | +34.6 ± 0.5 | [1,3] hydrogen shift |
| C=S(=O)(O)CC#N | +45.3 ± 0.5 | [1,3] hydrogen shift |
| C=C=NC.O=S=O | +26.0 ± 0.5 | loss of sulfur dioxide |
| C=S(C)(=O)OC#N | +58.6 ± 0.5 | [1,3] shift of a group |

---

# C[Si](C)(C)CC#N

| product | reaction energy (kcal/mol) | kind |
|---|---|---|
| C=C=N[Si](C)(C)C | +10.5 ± 0.5 | [1,3] shift of a group |
| C=C=N.C=[Si](C)C | +82.8 ± 0.5 |  |
| C.C[Si](C)=CC#N | +45.5 ± 0.5 | loss of methane |
| C[Si](C)(C)C=C=N | +22.4 ± 0.5 |  |
| C=[Si](C)C.CC#N | +54.9 ± 0.5 |  |
| [C-]#[N+][Si](C)(C)CC | +1.9 ± 0.5 |  |

---

# N#CCC(N)=O

| product | reaction energy (kcal/mol) | kind |
|---|---|---|
| N#CCC(=N)O | +12.3 ± 0.4 | [1,3] hydrogen shift |
| N#C/C=C(\N)O | +14.9 ± 0.4 | [1,3] hydrogen shift |
| C=C=N.N=C=O | +41.2 ± 0.4 | loss of isocyanic acid |
| N.N#CC=C=O | +38.2 ± 0.4 | loss of ammonia |
| CC#N.N=C=O | +13.3 ± 0.4 | loss of isocyanic acid |
| N=C=CC(N)=O | +23.1 ± 0.4 |  |

---

# N#CCC#N

| product | reaction energy (kcal/mol) | kind |
|---|---|---|
| [C-]#[N+]CC#N | +24.2 ± 0.3 | [1,2] shift of a group |
| N#CC1C=N1 | +39.1 ± 0.3 |  |
| N#CC1=NC1 | +42.2 ± 0.3 |  |

---

# N#CCCF

| product | reaction energy (kcal/mol) | kind |
|---|---|---|
| C=CC#N.F | +12.1 ± 0.3 | loss of hydrogen fluoride |
| C=C=NCF | +28.0 ± 0.3 | [1,3] shift of a group |
| C=C.N#CF | +46.8 ± 0.3 | loss of ethylene |
| N=C=CCF | +25.6 ± 0.3 |  |
| C=CF.[C-]#[NH+] | +44.7 ± 0.3 |  |
| CC(F)C#N | +1.8 ± 0.3 |  |
| C#N.C=CF | +29.4 ± 0.3 | loss of hydrogen cyanide |
| N#C/C=C\F.[H][H] | +36.8 ± 0.3 | loss of hydrogen |
| FN=C1CC1 | +75.0 ± 0.3 |  |
| [C-]#[N+]C(C)F | +19.5 ± 0.3 |  |
| N=C1CC1F | +43.8 ± 0.3 |  |